Calculated reaction energies (gas phase, electronic energies; closed-shell steps only; from a machine-learned potential, ±0.6 kcal/mol)

reaction, reaction energy (kcal/mol)
F[C@@H]1OC[C@@H]2CN2O1 -> O=C(F)OCC1CN1 | -50
F[C@@H]1OC[C@@H]2CN2O1 -> O=CON1CC1CF | -5
F[C@@H]1OC[C@@H]2CN2O1 -> F[C@@H]1OC[C@]2(CN2)O1 | -37